Computed reactant, transition state and product (gas phase, no zero-point energy; machine-learned potential, ±0.6 kcal/mol)

O=C(CCCCCl)OO → OC1(CCCCCl)OO1

Start (Å)
C 0.733 -0.764 -0.011
C -0.331 0.320 0.036
C 0.051 1.498 -0.846
C -0.956 2.627 -0.820
C 0.439 -1.897 0.928
O -0.437 -1.951 1.755
O 1.319 -2.900 0.749
O 1.059 -3.969 1.675
Cl -2.514 2.144 -1.555
H 1.712 -0.364 0.263
H 0.842 -1.175 -1.015
H -1.289 -0.091 -0.281
H -0.462 0.655 1.066
H 1.006 1.912 -0.511
H 0.189 1.171 -1.878
H -1.179 2.940 0.197
H -0.606 3.483 -1.388
H 0.282 -3.600 2.145

Saddle point (Å), 51 kcal/mol above the start
C 0.748 -0.859 -0.087
C -0.300 0.231 0.049
C 0.088 1.463 -0.755
C -0.925 2.584 -0.658
C 0.484 -2.108 0.668
O -0.564 -2.131 1.442
O 1.185 -3.145 0.406
O 1.546 -3.229 1.900
Cl -2.488 2.123 -1.394
H 1.728 -0.528 0.268
H 0.902 -1.156 -1.128
H -1.266 -0.140 -0.290
H -0.416 0.498 1.101
H 1.043 1.853 -0.392
H 0.228 1.199 -1.805
H -1.136 2.844 0.377
H -0.589 3.470 -1.187
H -0.413 -2.925 1.997

Product (Å), +15 kcal/mol from the start
C 0.679 -0.978 -0.247
C -0.198 0.208 0.139
C 0.170 1.448 -0.660
C -0.664 2.663 -0.311
C 0.419 -2.169 0.620
O -0.843 -2.641 0.488
O 1.427 -3.106 0.778
O 0.961 -2.168 1.896
Cl -2.384 2.431 -0.747
H 1.735 -0.733 -0.140
H 0.496 -1.262 -1.283
H -1.246 -0.043 -0.026
H -0.080 0.414 1.206
H 1.216 1.707 -0.468
H 0.082 1.247 -1.729
H -0.643 2.867 0.756
H -0.331 3.544 -0.851
H -0.935 -3.388 1.088

Changing bonds at start, saddle and product (Å; atoms numbered as listed): O8–H18 0.98, 1.98, 2.40; C5–O8 2.29, 1.97, 1.39; O6–H18 1.84, 0.98, 0.96